Computed reactions and their energies (gas phase, no zero-point energy; reactants and products apart; closed-shell steps only; machine-learned potential)

Reactions of CCON1CC1=O

| product | reaction energy (kcal/mol) |
|---|---|
| CC=O.CN=C=O | -66.5 ± 0.5 |
| C=NOCC.[C-]#[O+] | -27.1 ± 0.5 |
| CC=O.OC1=NC1 | -22.4 ± 0.5 |

Reactions of CC(S)N(C)P.O=C=C1NS1

| product | reaction energy (kcal/mol) |
|---|---|
| CC(S/C(O)=C1/NS1)N(C)P | -28.1 ± 0.8 |
| C[C@@H](S)N(C)P[C@]1(C=O)NS1 | -52.9 ± 0.8 |
| C[C@@H](SC(=O)[C@H]1NS1)N(C)P | -55.3 ± 0.8 |

Reactions of O=C(F)C1=CCCC=N1

| product | reaction energy (kcal/mol) |
|---|---|
| O=C(F)C1=NCCC=C1 | 1.4 ± 0.6 |
| O=C(F)C1=NC=CCC1 | 0.6 ± 0.6 |
| C=C/N=C(\C=C)C(=O)F | 24.5 ± 0.6 |
| O=C(F)C1=N[C@@H]2C[C@@H]2C1 | 10.4 ± 0.6 |
| O=C(F)C1=NC[C@@H]2C[C@H]12 | 10.6 ± 0.6 |
| FC1=C2N=CCCC2O1 | 44.9 ± 0.6 |
| O=C(F)[C@@]12C=CC[C@@H]1N2 | 14.8 ± 0.6 |

Reactions of CC(C)C1=CCCCO1

| product | reaction energy (kcal/mol) |
|---|---|
| C=C.C=CC(=O)C(C)C | 28.9 ± 0.4 |
| C=CCCC(=O)C(C)C | 3.4 ± 0.4 |
| C=CC/C=C(\O)C(C)C | 12.7 ± 0.4 |
| CC(C)[C@@H]1O[C@H]2CC[C@H]21 | 29.8 ± 0.4 |
| CC(C)/C=C/CCC=O | 7.8 ± 0.4 |

Reactions of CCC/C(C)=C\C(=O)F

| product | reaction energy (kcal/mol) |
|---|---|
| CC/C=C(C)\C=C(/O)F | 23.4 ± 0.6 |
| C=C.C=C(C)CC(=O)F | 29.8 ± 0.6 |
| CCCC(C)=C=C=O.F | 45.0 ± 0.6 |
| CC[C@@H]1OC(F)=C[C@@H]1C | 18.8 ± 0.6 |
| C=C(C)/C=C(/F)OCC | 34.1 ± 0.6 |
| CCCC(C)=C=C(O)F | 43.0 ± 0.6 |

Reactions of CCOCC1CC1

| product | reaction energy (kcal/mol) |
|---|---|
| C=C(C)COCC | -8.5 ± 0.3 |
| C=C.OCC1CC1 | 18.2 ± 0.3 |